Partners for CS/C=C/C=O: lowest calculated barriers found (electronic energies, gas phase; relative to separate molecules; ±0.6 kcal/mol)

- hydroxyborane → CSCC(BO)C=O (barrier 19.0 kcal/mol, reaction energy -27.3 kcal/mol)
- hydrogen fluoride → CSC(F)/C=C\O (barrier 19.4 kcal/mol, reaction energy -0.4 kcal/mol)
- N,N-dimethylvinylamine → CS[C@@H]1C=CO[C@@H](N(C)C)C1 (barrier 19.9 kcal/mol, reaction energy -23.6 kcal/mol)
- vinyl alcohol → CS[C@@H]1C=CO[C@H](O)C1 (barrier 24.2 kcal/mol, reaction energy -28.0 kcal/mol)
- methylamine → CNC(O)/C=C/SC (barrier 30.5 kcal/mol, reaction energy -6.1 kcal/mol)
- furan → CS/C=C/[C@@H]1O[C@H]2C=C[C@@H]1O2 (barrier 31.2 kcal/mol, reaction energy +7.8 kcal/mol)
- hydroxylamine → CS/C=C/C(O)ON (barrier 39.1 kcal/mol, reaction energy -6.8 kcal/mol)
- phosphine → CSC/C=C\OP (barrier 44.3 kcal/mol, reaction energy -12.8 kcal/mol)